Calculated reaction energies (gas phase, no zero-point energy; reactants and products apart; closed-shell steps only)

Reactant: C[C@H](O)/C=C(\N)[C@@](Cl)(Br)CCl
Product: C/C=C\C(=N)C(Cl)(Br)CCl.O
Reaction energy: 12.6 ± 0.8 kcal/mol

Reactant: C[C@H](O)/C=C(\N)[C@@](Cl)(Br)CCl
Product: Br.CC(O)/C=C(N)/C(Cl)=C/Cl
Reaction energy: 15.6 ± 0.8 kcal/mol

Reactant: C[C@H](O)/C=C(\N)[C@@](Cl)(Br)CCl
Product: C/C(O)=C/C(N)=C(\Br)CCl.Cl
Reaction energy: 6.2 ± 0.8 kcal/mol

Reactant: C[C@H](O)/C=C(\N)[C@@](Cl)(Br)CCl
Product: C.N=C(/C=C\O)C(Cl)(Br)CCl
Reaction energy: 16.8 ± 0.8 kcal/mol

Reactant: C[C@H](O)/C=C(\N)[C@@](Cl)(Br)CCl
Product: C.N=C(/C=C/O)C(Cl)(Br)CCl
Reaction energy: 17.7 ± 0.8 kcal/mol

Reactant: C[C@H](O)/C=C(\N)[C@@](Cl)(Br)CCl
Product: CC=C=C(N)C(Cl)(Br)CCl.O
Reaction energy: 27.8 ± 0.8 kcal/mol

Reactant: Cl.OCO
Product: C=O.Cl.O
Reaction energy: 14.0 ± 0.3 kcal/mol

Reactant: Cl.OCO
Product: Cl.O=CO.[H][H]
Reaction energy: 10.2 ± 0.3 kcal/mol

Reactant: Cl.OCO
Product: Cl.O[C]O.[H][H]
Reaction energy: 52.6 ± 0.3 kcal/mol

Reactant: CN(C)CO.CP(C)C
Product: C.CN(C)COP(C)C
Reaction energy: -11.7 ± 0.6 kcal/mol

Reactant: C#CCOC(=S)CC(=O)O
Product: C=C=CSC(=O)CC(=O)O
Reaction energy: -14.5 ± 0.7 kcal/mol

Reactant: C#CCOC(=S)CC(=O)O
Product: C#CCOC(=C)S.O=C=O
Reaction energy: 9.2 ± 0.7 kcal/mol

Reactant: C#CCOC(=S)CC(=O)O
Product: C#CCO/C(S)=C/C(=O)O
Reaction energy: 9.2 ± 0.7 kcal/mol

Reactant: C#CCOC(=S)CC(=O)O
Product: OC1(O)C=C=COC(=S)C1
Reaction energy: 24.4 ± 0.7 kcal/mol

Reactant: C#CCOC(=S)CC(=O)O
Product: C#CCOC(C)=S.O=C=O
Reaction energy: -8.2 ± 0.7 kcal/mol

Reactant: CC(C)C(=O)C(=O)C(=O)N=O
Product: C=CC.O=CC(=O)C(=O)N=O
Reaction energy: 34.3 ± 2.1 kcal/mol

Reactant: C=CO.CC(=O)CCO
Product: CC(O)(CC=O)CCO
Reaction energy: -18.6 ± 0.4 kcal/mol

Reactant: C=CO.CC(=O)CCO
Product: CC(=O)CCO.CC=O
Reaction energy: -9.3 ± 0.4 kcal/mol

Reactant: C=CO.CC(=O)CCO
Product: CC(=O)CCOCCO
Reaction energy: -11.0 ± 0.4 kcal/mol

Reactant: CC(=O)O.OCC1CO1
Product: CC(O)(O)OCC1CO1
Reaction energy: 2.9 ± 0.4 kcal/mol

Reactant: C=C(C)C=N.CC(C)C(O)S
Product: CC(C)C(S)OC(C)(C)C=N
Reaction energy: -12.5 ± 0.8 kcal/mol

Reactant: C=C(C)C=N.CC(C)C(O)S
Product: CC(C)[C@H](O)SC[C@@H](C)C=N
Reaction energy: -15.6 ± 0.8 kcal/mol

Reactant: C=C(C)C=N.CC(C)C(O)S
Product: CC(C)[C@H](S)OC[C@H](C)C=N
Reaction energy: -9.4 ± 0.8 kcal/mol

Reactant: C=C(C)C=N.CC(C)C(O)S
Product: C/C(=C/N)CC[C@H](C)[C@H](O)S
Reaction energy: -17.6 ± 0.8 kcal/mol

Reactant: C=C(C)C=N.CC(C)C(O)S
Product: C=C(C)CNSC(O)C(C)C
Reaction energy: -4.1 ± 0.8 kcal/mol

Reactant: Nc1ccc(COC(=S)CC2CC2)cc1
Product: Nc1ccc(CO)cc1.S=C=CC1CC1
Reaction energy: 35.1 ± 1.1 kcal/mol

Reactant: Nc1ccc(COC(=S)CC2CC2)cc1
Product: N=C1C=CC(COC(=S)CC2CC2)=CC1
Reaction energy: 27.2 ± 1.1 kcal/mol

Reactant: C=P.OCCc1ccccc1
Product: CPOCCc1ccccc1
Reaction energy: -36.3 ± 0.8 kcal/mol

Reactant: C=P.OCCc1ccccc1
Product: OPCCCc1ccccc1
Reaction energy: -43.9 ± 0.8 kcal/mol

Reactant: COCCC(F)(Cl)C=S
Product: COC/C=C(\F)C=S.Cl
Reaction energy: 14.8 ± 0.6 kcal/mol

Reactant: COCCC(F)(Cl)C=S
Product: C=COC.F/C(Cl)=C\S
Reaction energy: 24.2 ± 0.6 kcal/mol

Reactant: COCCC(F)(Cl)C=S
Product: COC/C=C(\Cl)C=S.F
Reaction energy: 9.2 ± 0.6 kcal/mol

Reactant: COCCC(F)(Cl)C=S
Product: COCCC(F)=C=S.Cl
Reaction energy: 26.4 ± 0.6 kcal/mol

Reactant: COCCC(F)(Cl)C=S
Product: COCCC(Cl)=C=S.F
Reaction energy: 16.4 ± 0.6 kcal/mol

Reactant: C=C(C#COC)C(O)=S
Product: C=C(C#COC)C(=O)S
Reaction energy: -2.5 ± 0.6 kcal/mol

Reactant: C=C(C#COC)C(O)=S
Product: COC#CC1=C(O)SC1
Reaction energy: 10.6 ± 0.6 kcal/mol

Reactant: C=C(C#COC)C(O)=S
Product: C=C=C=COC.O=C=S
Reaction energy: -8.8 ± 0.7 kcal/mol

Reactant: C=C(C#COC)C(O)=S
Product: COC1=C=C2CC2(O)S1
Reaction energy: 48.6 ± 0.6 kcal/mol